Partners for CC(=O)OCC1CO1: lowest computed barriers found (gas phase, electronic energies; relative to separate molecules; machine-learned potential, ±0.5 kcal/mol)

| partner | products | barrier (kcal/mol) | reaction energy (kcal/mol) |
|---|---|---|---|
| formaldehyde oxide | C[C@]1(OC[C@H]2CO2)OCOO1 | -1 | -41 |
| formonitrile oxide | C[C@]1(OC[C@@H]2CO2)OC=NO1 | 22 | -25 |
| vinyl alcohol | C[C@](O)(CC=O)OC[C@H]1CO1 | 26 | -8 |
| hydroxylamine | C[C@](O)(ON)OC[C@@H]1CO1 | 40 | -1 |
| 1,3-butadiene | C[C@]1(OC[C@H]2CO2)CC=CCO1 | 40 | -4 |
| 2-methoxybutadiene | C=C(CCOC(=C)OCC1CO1)OC | 54 | 16 |